Addition, calculated (gas phase, electronic energies; relative to separate molecules; closed-shell steps only)

(barrier, reaction energy; kJ/mol)
C=C/C=C/CC(C)=O.[SiH4] | C=CCC([SiH3])CC(C)=O | 267 ± 3 | -104 ± 3
C=C=N/C=C/C.CO/C=C(/C)O | C/C=C/N=C(/C)O/C(C)=C\OC | 125 ± 4 | -119 ± 4
C#C/C=C/C=C.CO | C#CCC(C=C)OC | 227 ± 1 | -43 ± 1
C=C/C=C/CC#N.[SiH4] | C/C=C\C([SiH3])CC#N | 142 ± 2 | -109 ± 2
C=C/C=C\C1CCC1.N | C=CC(N)CC1CCC1 | 266 ± 3 | -45 ± 3
C/C=C\NC(C)=O.Cl | CC(=O)NCC(C)Cl | 176 ± 2 | -78 ± 2
C/C=C\S(C)=O.O | CCC(O)S(C)=O | 245 ± 2 | -78 ± 2
C=C(C)CC#N.C=CO | CC(C)(CC#N)CC=O | 121 ± 3 | -141 ± 3
BC.C=C/C=C/c1cccs1 | BCC/C=C/Cc1cccs1 | 254 ± 9 | -56 ± 3
C=C/C=C/CC(C)=O.N | C=CC(N)CCC(C)=O | 267 ± 3 | -52 ± 3